Calculated reaction energies (gas phase, no zero-point energy; relative to separate molecules; products apart, ions in contact; closed-shell steps only; machine-learned potential, ±0.6 kcal/mol)

reaction, reaction energy (kcal/mol)
Cl[C@H]1[C@@H]2CCN12.O=C=NC(=O)F>>O=C1/N=C(/F)OCC[C@H]2[C@H](Cl)N12  -20
C=C(Br)NC1CCN=N1>>Br.C#CNC1CCN=N1  37
C=C(Br)NC1CCN=N1>>N=C(Br)CN1CCC=N1  -10
C=C(Br)NC1CCN=N1>>C1=CN=NC1.CC(=N)Br  7
C=C(Br)NC1CCN=N1>>BrC1=NC2CCN(C1)N2  -8
C=C(Br)NC1CCN=N1>>C1=NN=CC1.C=C(N)Br  12
C=C(Br)NC1CCN=N1>>C/C(Br)=N/C1CCN=N1  -11
N[C@H]1O[C@@]12CCC2=O>>N=CC1(O)CCC1=O  -13
N[C@H]1O[C@@]12CCC2=O>>NC1C(=O)CCC1=O  -38
N[C@H]1O[C@@]12CCC2=O>>N=COC1=C(O)CC1  -6
N[C@H]1O[C@@]12CCC2=O>>NC(=O)C1CCC1=O  -41
N[C@H]1O[C@@]12CCC2=O>>C=C.NC1OC1=C=O  51
C[C@]1(O)[C@@H](F)[C@@H]1C=S>>CC(=O)C(F)CC=S  -21
COCC=C=C1C=CC=[S+]1>>C=C/C=C1/C=CC=[S+]1.C=O  -13
COCC=C=C1C=CC=[S+]1>>C/[O+]=C/C=C=C1CC=CS1  9
C=CCC(F)[SiH2]O>>C=CCC[SiH](O)F  -63
C=CCC(F)[SiH2]O>>C[C@H]1C[C@@H](F)[SiH2]O1  -8
C=CCC(F)[SiH2]O>>C[C@H]1C[C@H](F)[SiH2]O1  -8
C=CCC(F)[SiH2]O>>FC1CCCO[SiH2]1  -8
C=CCC(F)[SiH2]O>>O[SiH2]C[C@H]1C[C@@H]1F  3
CC(=C=O)C(C)(N)F>>C/C(N)=C(/C)C(=O)F  -21
CC(=C=O)C(C)(N)F>>CC(=N)C(C)=C=O.F  9
CC(=C=O)C(C)(N)F>>C=C(N)C(C)=C=O.F  16
CC(=C=O)C(C)(N)F>>C[C@H]1C(=O)N[C@@]1(C)F  -15
CC(=C=O)C(C)(N)F>>CC1=C(O)NC1(C)F  17
CC(=C=O)C(C)(N)F>>CC(=N)F.CC=C=O  17
CC(=C=O)C(C)(N)F>>C[C@H]1C(=O)C[C@]1(N)F  -2
C=C1CC1(O)C=C=S>>C=C1CC(=S)C=C1O  -58
C=C1CC1(O)C=C=S>>C#CS.C=C1CC1=O  41
CC#CC(C)(CF)ONC>>C=N.CC#CC(C)(O)CF  -19
CC#CC(C)(CF)ONC>>C#CC.C=C(CF)ONC  25
C/C=C(/N)C=C=C(C)O>>C=C/C(N)=C\C=C(/C)O  -16
C/C=C(/N)C=C=C(C)O>>CCC(=[NH2+])C=C=C(C)[O-]  14
C/C=C(/N)C=C=C(C)O>>C/C=C(N)\C=C\C(C)=O  -26
C/C=C(/N)C=C=C(C)O>>CC#C/C=C(/N)C(C)O  -2
BrC1CCOC2=C1C2>>BrC12CC1=CCCO2  -13
BrC1CCOC2=C1C2>>Br.C1=C2C=C2OCC1  26
BrC1CCOC2=C1C2>>Br.C1=CC2=C(C2)OC1  19
BrC1CCOC2=C1C2>>C=C.O=C1C/C1=C\Br  12
BrC1CCOC2=C1C2>>C=C.O=C1C/C1=C/Br  13
BrC1CCOC2=C1C2>>C=C1C(=O)CCC1Br  -68
COCCCC(C)(C)N>>C=C(C)CCCOC.N  16
COCCCC(C)(C)N>>CC1(C)CCCN1.CO  6
COCCCC(C)(C)N>>C.C=C(N)CCCOC  17
COCCCC(C)(C)N>>C.COCC/C=C(\C)N  17